Calculated reactions, lowest barriers found (electronic energies, gas phase; products apart; closed-shell steps only; ±0.6 kcal/mol)

CNC(C)(N)C(N)N

| product | barrier (kcal/mol) | reaction energy (kcal/mol) | kind |
|---|---|---|---|
| CC(=N)C(N)N.CN | 53.1 | +16.2 | loss of methylamine |
| C/N=C(\C)C(N)N.N | 60.8 | +11.3 | loss of ammonia |
| C=C(N)C(N)N.CN | 67.2 | +19.4 | loss of methylamine |
| C[NH2+]C(C)(N)[C-](N)N | 68.1 | +62.9 | [1,3] hydrogen shift |
| CNC(C)=N.N[CH-][NH3+] | 68.8 | +72.8 |  |
| CNC(C)=C(N)N.N | 73.3 | +12.2 | loss of ammonia |

* * *

CC1(C#N)OCO1

| product | barrier (kcal/mol) | reaction energy (kcal/mol) | kind |
|---|---|---|---|
| C=O.CC(=O)C#N | 41.2 | -1.1 | retro-[2+2] cycloaddition |
| CC(=C=N)OC=O | 79.7 | -2.7 |  |

* * *

C/C=C(\N)CSP(C)CS

| product | barrier (kcal/mol) | reaction energy (kcal/mol) | kind |
|---|---|---|---|
| C/C=C(\N)CSPC.C=S | 63.7 | +33.6 |  |
| C[C@@H]1SCP(C)SC[C@H]1N | 67.9 | -5.4 |  |

* * *

CCC1=C(C#CCl)C1

| product | barrier (kcal/mol) | reaction energy (kcal/mol) | kind |
|---|---|---|---|
| C/C=C1\CC1=C=CCl | 49.0 | -8.3 | [1,5] hydrogen shift |
| C=C(C#CCl)/C=C/C | 66.2 | -31.6 |  |
| CCC1=CC1=C=CCl | 77.0 | -1.1 | [1,5] hydrogen shift |